Computed activation energies (electronic energies, gas phase; closed-shell steps only)

CC(=O)/[C:1](=C/[SH:2])CC(C)N → CC(=O)[C@H:1](C=[S:2])C[C@H](C)N ([1,3] hydrogen shift): broken S2-H3; formed C1-H3; Ea = 64.4 ± 0.7 kcal/mol

CC(=O)/C(=C/[SH:1])[CH2:2][CH:3](C)N → CC(=O)C(C=[S:1])=[CH2:2].C[CH2:3]N (fragmentation): broken S1-H4, C2-C3; formed C3-H4; Ea = 67.6 ± 0.7 kcal/mol

CC(C/C(=C\S)[C:2](=O)[CH3:1])[NH2:3] → CC1C/C(=C\S)[C:2](=O)[NH:3]1.[CH4:1] (loss of methane): broken C1-C2, N3-H4; formed C1-H4, C2-N3; Ea = 73.2 ± 0.7 kcal/mol

CC(=O)/C(=C/S)[CH2:1][CH:2](C)[NH2:3] → CC(=O)/C(=C/S)[CH3:1].C[CH:2]=[NH:3] (fragmentation): broken C1-C2, N3-H4; formed C1-H4; Ea = 101.8 ± 0.7 kcal/mol

CC[O+]1[BH2-]C1[C:1](C)([NH2:2])[NH2:3] → CC[O+]1[BH2-]C1[C:1](C)=[NH:3].[NH3:2] (loss of ammonia): broken C1-N2, N3-H4; formed N2-H4; Ea = 58.6 ± 0.6 kcal/mol

CC[O+]1[BH2-][CH:1]1[C:2](C)(N)[NH2:3] → CC[O+]1[BH2-][CH2:1]1.C[C:2](N)=[NH:3] (fragmentation): broken C1-C2, N3-H4; formed C1-H4; Ea = 81.2 ± 0.6 kcal/mol

BrC(=[S:1])[S:2][N:3]1CN=CC1=[S:4] → BrC([S:1][S:4]C1=[N:3]CN=C1)=[S:2] ([3,3] sigmatropic shift): broken S2-N3; formed S1-S4; Ea = 24.8 ± 0.7 kcal/mol

S=C1C=N[CH2:2]N1SC(Br)=[S:1] → [S-]c1cn[cH:2]n1SC(Br)=[SH+:1] ([1,5] hydrogen shift): broken C2-H3; formed S1-H3; Ea = 45.2 ± 2.1 kcal/mol

S=C1N(S[C:2](Br)=[S:1])[CH2:3]N=[CH:4]1 → S=C1N2S[C@@H:2](Br)[S:1][C@@H:4]1N=[CH:3]2 (rearrangement): broken C3-H5; formed S1-C4, C2-H5; Ea = 53.3 ± 0.7 kcal/mol

S=C(Br)S[N:1]1C(=[S:4])[CH:3]=N[CH2:2]1 → S=C(Br)S/[N:1]=C1/[CH:3](N=[CH2:2])[S:4]1 ([3,5] sigmatropic shift): broken N1-C2; formed C3-S4; Ea = 54.0 ± 0.7 kcal/mol

S=C(Br)SN1CN=[CH:1]C1=[S:2] → S=C(Br)SN1CN=[C:1]=C1[SH:2] ([1,3] hydrogen shift): broken C1-H3; formed S2-H3; Ea = 74.4 ± 0.8 kcal/mol

C=C=C(CO)C(F)(Br)[O:1][CH2:2][NH2:3] → C=C=C(CO)C(F)(Br)[OH:1].[CH2:2]=[NH:3] (fragmentation): broken O1-C2, N3-H4; formed O1-H4; Ea = 34.4 ± 0.8 kcal/mol

NCOC(F)(Br)[C:2](=C=[CH2:1])[CH2:3][OH:4] → NCOC(F)(Br)[C:2]#C[CH3:1].[CH2:3]=[O:4] (loss of formaldehyde): broken C2-C3, O4-H5; formed C1-H5; Ea = 48.7 ± 0.8 kcal/mol

NCOC(F)(Br)C(C[OH:3])=[C:2]=[CH2:1] → NCOC(F)(Br)C1=[C:2]([CH3:1])[O:3]C1 (rearrangement): broken O3-H4; formed C1-H4, C2-O3; Ea = 79.9 ± 0.8 kcal/mol

C=[C:1]([OH:2])[CH2:3]C#[C:4]C(C)OC → C=[C:1]=[O:2].COC(C)[CH:4]=C=[CH2:3] (loss of ketene): broken C1-C3, O2-H5; formed C4-H5; Ea = 48.7 ± 0.4 kcal/mol

C=C(O)C[C:1]#C[CH:2](C)[O:3][CH3:4] → C=C(O)C[CH:1]=C=[CH:2]C.[O:3]=[CH2:4] (loss of formaldehyde): broken C2-O3, C4-H5; formed C1-H5; Ea = 48.8 ± 0.4 kcal/mol

COC(C)C#CCC(=[CH2:1])[OH:2] → COC(C)C#CCC([CH3:1])=[O:2] ([1,3] hydrogen shift): broken O2-H3; formed C1-H3; Ea = 59.1 ± 0.4 kcal/mol

CCC(=O)/C(=[CH:1]/C)[OH:2] → CCC(=O)C([CH2:1]C)=[O:2] ([1,3] hydrogen shift): broken O2-H3; formed C1-H3; Ea = 74.0 ± 0.3 kcal/mol

C/C=C(\O)C(=[O:1])[CH2:2]C → C/C=C(O)/C([OH:1])=[CH:2]/C ([1,3] hydrogen shift): broken C2-H3; formed O1-H3; Ea = 78.8 ± 0.3 kcal/mol

CCC(/C(O)=C/[CH3:1])=[O:2] → CC/C(=C(\O)C=[CH2:1])[OH:2] ([1,5] hydrogen shift): broken C1-H3; formed O2-H3; Ea = 82.0 ± 0.3 kcal/mol

CCC(=[C:1]=O)[O:2][C:3](=O)[O:4][O:5]Cl → CCC([C:1](=O)[O:5]Cl)=[O:2].O=[C:3]=[O:4] (loss of carbon dioxide): broken O2-C3, O4-O5; formed C1-O5; Ea = 26.6 ± 2.2 kcal/mol

C[CH2:1][C:2](=C=O)[O:3]C(OOCl)=[O:4] → C[CH:1]=[C:2]=C=O.ClOOC(=[O:3])[OH:4] (fragmentation): broken C1-H5, C2-O3; formed O4-H5; Ea = 56.5 ± 0.8 kcal/mol

C/C=C(/CCO)[P:1](C=[S:2])[CH2:3][CH3:4] → C/C=C(CCO)\[P:1]=C\[SH:2].[CH2:3]=[CH2:4] (loss of ethylene): broken P1-C3, C4-H5; formed S2-H5; Ea = 46.7 ± 0.8 kcal/mol

CCP(C=S)/C(=[CH:1]\C)[CH2:2][CH2:3][OH:4] → CCP(C=S)C([CH2:1]C)=[CH2:2].[CH2:3]=[O:4] (loss of formaldehyde): broken C2-C3, O4-H5; formed C1-H5; Ea = 47.2 ± 0.8 kcal/mol

CCP(C=S)/[C:2](CC[OH:3])=[CH:1]\C → CCP(C=S)[C@@H:2]1CC[O:3][C@H:1]1C (rearrangement): broken O3-H4; formed C1-O3, C2-H4; Ea = 63.9 ± 0.8 kcal/mol